Computed reactions, easiest found (gas phase, electronic energies; reactants and products apart; closed-shell steps only)

{"reactant": "C[C@H]1C[C@@H](C)N(N)[Si@]1(N)F", "reactions_kj_mol": [{"product": "CC1=N[Si@](N)(F)[C@@H](C)C1.N", "reaction_energy": -53, "barrier": 309, "error": 3, "type": "loss of ammonia"}, {"product": "C[C@@H](C[C@@H](C)N=N)[Si@@H](N)F", "reaction_energy": 141, "barrier": 325, "error": 3}]}
{"reactant": "CN1CS[C]C2=CC2(C)C1", "reactions_kj_mol": [{"product": "C/C1=C/N(C)C[SH+]C#C[CH-]1", "reaction_energy": -5, "barrier": 105, "error": 3}, {"product": "C[C@]12C=C1[C@H]1CN(CS1)C2", "reaction_energy": -192, "barrier": 116, "error": 3}, {"product": "CC1=C2C=C2SCN(C)C1", "reaction_energy": -156, "barrier": 195, "error": 9}, {"product": "CN1CS[C@@H]2C3=C2[C@@]3(C)C1", "reaction_energy": 21, "barrier": 214, "error": 3}]}
{"reactant": "COC1=CSN1C=O.NC(=S)/N=C/P", "reactions_kj_mol": [{"product": "CO[C@]12SC(N)=N[C@H](P)[C@H]1SN2C=O", "reaction_energy": -150, "barrier": 33, "error": 4, "type": "[4+2] cycloaddition"}, {"product": "N/C(=N/CP)SCOC1=CSN1C=O", "reaction_energy": -38, "barrier": 239, "error": 4, "type": "addition"}]}
{"reactant": "CC(SN=N)C1=CC1", "reactions_kj_mol": [{"product": "C/C=C1\\CC1NN=S", "reaction_energy": -52, "barrier": 103, "error": 2, "type": "[3,3] sigmatropic shift"}, {"product": "CC1SN(N)C12C=C2", "reaction_energy": 22, "barrier": 197, "error": 3}]}